Easiest reactions found, calculated (gas phase, electronic energies; reactants and products apart; from a machine-learned potential)

reaction, barrier, reaction energy (kcal/mol)
PC1=CNC=C=N1>>C#C/N=C(/P)C=N,34 ± 1,-2 ± 1
PC1=CNC=C=N1>>N#C[CH-]/[NH+]=C\C#[PH2],34 ± 2,25 ± 2
PC1=CNC=C=N1>>P=C1CNC=C=N1,55 ± 1,9 ± 1
PC1=CNC=C=N1>>PC12CN=CC1=N2,66 ± 1,10 ± 1
PC1=CNC=C=N1>>PC12C=NCC1=N2,70 ± 1,6 ± 1
PC1=CNC=C=N1>>Pc1cnccn1,77 ± 1,-60 ± 1
C/N=C/CCN.NOC1=CCP1>>C=N[C@H](CCN)[C@@H]1CP[C@H]1ON,33 ± 1,-20 ± 1
C/N=C/CCN.NOC1=CCP1>>C=N[C@H](CCN)[C@@]1(ON)CCP1,35 ± 1,-20 ± 1
C=C(CCN)CCCl>>C=C(C)CCCl.C=N,49 ± 1,20 ± 1
C=C(CCN)CCCl>>C=CC(=C)CCN.Cl,60 ± 1,15 ± 1
C=C(CCN)CCCl>>C=CC(=C)CCCl.N,64 ± 1,10 ± 1
C=C(CCN)CCCl>>CC1(CCCl)CCN1,72 ± 1,5 ± 1
C=C(CCN)CCCl>>ClCCC1CCNC1,97 ± 1,-9 ± 1